Easiest reactions found, calculated (gas phase, no zero-point energy; relative to the pair in contact; products in contact; closed-shell steps only; ±0.7 kcal/mol)

reaction, reaction energy, barrier (kcal/mol)
O=[N+]([O-])c1ccccn1.[O-]O>>O=[N+]([O-])C1=CC=CC(OO)[N-]1  -9.7  6.3
Fc1ccccn1.[NH4+]>>Fc1cccc[nH+]1.N  +0.3  1.5
Fc1ccccn1.[NH4+]>>[NH3+][C@@H]1C=C[C@@H](F)N=C1  +50.1  81.2
COc1ccccn1.[Br-]>>CBr.[O-]c1ccccn1  +15.3  25.1
COc1ccccn1.[Br-]>>OC[n+]1[c-]cccc1.[Br-]  +41.9  105.6
CC#[O+].N#Cc1ccccn1>>[O+]#CCN=C=C1CC=CC=N1  +60.8  72.1